Isomers by computed energy, kcal/mol (gas phase, electronic energies; best shapes found; ±0.8 kcal/mol)

| isomer | energy |
|---|---|
| CCC#CC(=O)C(N)CCC | 0.0 |
| CCC#C/C(O)=C(/N)CCC | 2.0 |
| CC=C=C=C(O)C(N)CCC | 15.5 |